Lowest calculated barriers found (gas phase, electronic energies; reactants and products apart; closed-shell steps only; from a machine-learned potential)

From COC[Si](C)(C)Cl
- CCO[Si](C)(C)Cl: activation energy 2.78 ± 0.02 eV; ΔE = -1.84 ± 0.02 eV
- CC[Si](C)(Cl)OC: activation energy 3.05 ± 0.02 eV; ΔE = -1.60 ± 0.02 eV
- COC(Cl)[SiH](C)C: activation energy 3.11 ± 0.02 eV; ΔE = +1.54 ± 0.02 eV
- C[Si]1(C)COC1.Cl: activation energy 3.23 ± 0.02 eV; ΔE = +2.33 ± 0.02 eV
- COC=[Si](C)C.Cl: activation energy 3.46 ± 0.02 eV; ΔE = +3.40 ± 0.02 eV
- C=[Si](C)COC.Cl: activation energy 3.51 ± 0.02 eV; ΔE = +3.50 ± 0.02 eV
- C.C[Si]1(Cl)COC1: activation energy 4.14 ± 0.02 eV; ΔE = +1.12 ± 0.02 eV
- COC[SiH](C)CCl: activation energy 4.38 ± 0.02 eV; ΔE = +1.91 ± 0.02 eV
From NC#CCC(=O)[C@@H]1C[C@H]1Cl
- NC1=C=C[C@H]([C@@H]2C[C@H]2Cl)O1: activation energy 2.64 ± 0.03 eV; ΔE = +0.67 ± 0.03 eV
- NC#CC/C(O)=C/C=C/Cl: activation energy 2.64 ± 0.03 eV; ΔE = +0.01 ± 0.03 eV
- NC1=C=C[C@@H]([C@@H]2C[C@H]2Cl)O1: activation energy 2.65 ± 0.03 eV; ΔE = +0.69 ± 0.03 eV
- C=C=CN.O=C=C1CC1Cl: activation energy 3.24 ± 0.03 eV; ΔE = +1.78 ± 0.03 eV
- NC1=C2CC(=O)[C@@H]2C[C@H]1Cl: activation energy 3.25 ± 0.09 eV; ΔE = -1.19 ± 0.03 eV
- Cl.NC#CCC(=O)C1C=C1: activation energy 3.52 ± 0.03 eV; ΔE = +1.92 ± 0.03 eV
From CCC(=S)/C(N)=C(\N)OCN
- CC/C(S)=C(\N)C(=N)OCN: activation energy 0.44 ± 0.03 eV; ΔE = +0.05 ± 0.03 eV
- CCC1=C(N)C(N)(OCN)S1: activation energy 0.85 ± 0.03 eV; ΔE = +0.39 ± 0.03 eV
- CC/C([S-])=C(\N)C(=N)[OH+]CN: activation energy 2.28 ± 0.03 eV; ΔE = +1.92 ± 0.03 eV
From C=C=C/C(=C/CC)N=N
- C=CC=C=CCC.N#N: activation energy 0.85 ± 0.03 eV; ΔE = -2.38 ± 0.03 eV
- C=C=CC(/C=C\C)=N/N: activation energy 1.70 ± 0.03 eV; ΔE = -0.41 ± 0.03 eV
From C/N=N/C#CCl.C=C=C1ON1C
- CN1C/C(=C2\ON2C)C(Cl)=C=N1: activation energy 0.72 ± 0.04 eV; ΔE = -2.03 ± 0.04 eV
- C=C(C(Cl)=C=N[N-]C)C1=[N+](C)O1: activation energy 0.80 ± 0.04 eV; ΔE = -0.47 ± 0.09 eV
From CC(=O)CC#N.N/C=C/C#CO
- CC(=O)CC(=N)C(=C=O)/C=C/N: activation energy 0.37 ± 0.04 eV; ΔE = -1.75 ± 0.04 eV